Computed barriers and reaction energies (gas phase, no zero-point energy; reactants and products apart; closed-shell steps only)

C1C[N:2]([S:3][CH3:4])C(=[CH2:1])S1>>C1C[N:2]=C([CH3:1])S1.[S:3]=[CH2:4]
broken N2-S3, C4-H5; formed C1-H5
reaction energy 7.3 ± 0.6 kcal/mol   activation energy 38.4 ± 0.6 kcal/mol

C=C1N(SC)[CH2:3][CH2:2][S:1]1>>C=C(N(SC)[CH:3]=[CH2:2])[SH:1]
broken S1-C2, C3-H4; formed S1-H4
reaction energy 20.6 ± 0.6 kcal/mol   activation energy 71.3 ± 2.1 kcal/mol

* * *

CCC#CO[C:1](OC)([CH3:2])[Cl:3]>>CCC#CO[C:1](OC)=[CH2:2].[ClH:3]
broken C1-Cl3, C2-H4; formed Cl3-H4
reaction energy 24.3 ± 0.7 kcal/mol   activation energy 34.6 ± 0.7 kcal/mol

CC[C:1]#C[O:2][C:3](Cl)(OC)[CH3:4]>>CC[CH:1]=C=[O:2].CO[C:3](Cl)=[CH2:4]
broken O2-C3, C4-H5; formed C1-H5
reaction energy -5.1 ± 0.7 kcal/mol   activation energy 38.3 ± 0.7 kcal/mol

CCC#CO[C:1](Cl)([CH3:2])[O:3]C>>CCC#CO[C:1](Cl)=[CH2:2].C[OH:3]
broken C1-O3, C2-H4; formed O3-H4
reaction energy 31.5 ± 0.7 kcal/mol   activation energy 83.2 ± 0.7 kcal/mol

COC(C)(Cl)OC#[C:3][CH2:2][CH3:1]>>COC(C)(Cl)OC#[CH:3].[CH2:1]=[CH2:2]
broken C1-H4, C2-C3; formed C3-H4
reaction energy 29.3 ± 0.7 kcal/mol   activation energy 114.2 ± 0.7 kcal/mol

* * *

CO[C:1]1([CH2:2]N)C[CH2:3]1>>CO/[C:1](C[CH3:3])=[CH:2]\N
broken C1-C3, C2-H4; formed C3-H4
reaction energy -11.9 ± 0.5 kcal/mol   activation energy 70.6 ± 2.1 kcal/mol

C[O:1][C:2]1([CH2:3]N)CC1>>C[OH:1].N[CH:3]=[C:2]1CC1
broken O1-C2, C3-H4; formed O1-H4
reaction energy 24.2 ± 0.5 kcal/mol   activation energy 79.6 ± 0.5 kcal/mol

C[O:1][C:2]1(CN)C[CH2:3]1>>C[OH:1].NC[C:2]1=[CH:3]C1
broken O1-C2, C3-H4; formed O1-H4
reaction energy 42.1 ± 0.5 kcal/mol   activation energy 82.3 ± 0.5 kcal/mol

NCC1([O:2][CH3:1])[CH2:3][CH2:4]1>>NCC1([CH2:4][CH3:1])[O:2][CH2:3]1
broken C1-O2, C3-C4; formed C1-C4, O2-C3
reaction energy -8.1 ± 0.5 kcal/mol   activation energy 108.0 ± 0.5 kcal/mol

* * *

C1PC[CH:3]=[CH:4]S1.FC(=[CH2:1])[CH2:2]S>>F/C([CH2:1][CH:4]1SCPC[CH2:3]1)=[CH:2]/S
broken C2-H5; formed C1-C4, H5-C3
reaction energy -21.9 ± 0.8 kcal/mol   activation energy 41.3 ± 0.8 kcal/mol

C1=[CH:3]SCP[CH2:4]1.F[C:2](CS)=[CH2:1]>>F[C@H:2](CS)[CH2:1][C@@H:3]1C=[CH:4]PCS1
broken C4-H5; formed C1-C3, C2-H5
reaction energy -19.2 ± 0.8 kcal/mol   activation energy 42.9 ± 0.8 kcal/mol

* * *

CC[C@@:1]1([CH2:2][SH:3])COC[C@H]1C>>CC[C@H:1]1COC[C@H]1C.[CH2:2]=[S:3]
broken C1-C2, S3-H4; formed C1-H4
reaction energy 27.7 ± 0.7 kcal/mol   activation energy 80.7 ± 0.7 kcal/mol

CC[C@@]1(CS)[C@@H](C)[CH2:3][O:2][CH2:1]1>>CC[C@@](CS)([C@@H](C)[CH:3]=[O:2])[CH3:1]
broken C1-O2, C3-H4; formed C1-H4
reaction energy -2.1 ± 0.7 kcal/mol   activation energy 90.6 ± 2.1 kcal/mol

C[C@H]1COC[C@:2]1([CH2:1]C)[CH2:3]S>>CC1COC/[C:2]1=[CH:1]\C.S[CH3:3]
broken C1-H4, C2-C3; formed C3-H4
reaction energy 21.8 ± 0.7 kcal/mol   activation energy 110.8 ± 0.7 kcal/mol

CC[C@]1(CS)CO[CH2:1][C@@H:2]1[CH3:3]>>CCC(CS)(CO[CH3:1])[CH:2]=[CH2:3]
broken C1-C2, C3-H4; formed C1-H4
reaction energy 19.7 ± 0.7 kcal/mol   activation energy 114.3 ± 0.7 kcal/mol

* * *

CON1C=[N:1][CH:2]([CH2:3][OH:4])BC1>>CON1C=[NH+:1][CH:2]=[BH-]C1.[CH2:3]=[O:4]
broken C2-C3, O4-H5; formed N1-H5
reaction energy 29.8 ± 0.7 kcal/mol   activation energy 34.3 ± 0.7 kcal/mol

OCC1BC[N:3]([O:2][CH3:1])C=[N:4]1>>OCC1BC[N:3]=C[NH:4]1.[CH2:1]=[O:2]
broken C1-H5, O2-N3; formed N4-H5
reaction energy -19.4 ± 0.7 kcal/mol   activation energy 49.6 ± 0.7 kcal/mol

CON1CB[CH:2]([CH2:3][OH:4])N=[CH:1]1>>CON1CB[CH:2]=N[CH2:1]1.[CH2:3]=[O:4]
broken C2-C3, O4-H5; formed C1-H5
reaction energy 31.0 ± 0.7 kcal/mol   activation energy 59.4 ± 0.7 kcal/mol

* * *

C=[CH:1][P:2](C)N(C)C(C)=[CH2:3]>>C=[CH:1][CH2:3][C-](C)/[N+](C)=[P:2]/C
broken C1-P2; formed C1-C3
reaction energy 24.8 ± 0.6 kcal/mol   activation energy 46.0 ± 2.1 kcal/mol

C=C(C)[N:3]([P:2](C)C=[CH2:1])[CH3:4]>>C/[P:2]=C\[CH3:1].C=C(C)[N:3]=[CH2:4]
broken P2-N3, C4-H5; formed C1-H5
reaction energy 29.1 ± 0.6 kcal/mol   activation energy 48.2 ± 0.6 kcal/mol

C=C(C)[N:3]([P:2](C)C=[CH2:1])[CH3:4]>>C/[P:2]=C/[CH3:1].C=C(C)[N:3]=[CH2:4]
broken P2-N3, C4-H5; formed C1-H5
reaction energy 28.5 ± 0.6 kcal/mol   activation energy 54.1 ± 0.6 kcal/mol

CN(P(C)[CH:2]=[CH2:1])[C:3](C)=[CH2:4]>>CN1P(C)[C@@H:2]2[CH2:1][C@@:3]1(C)[CH2:4]2
formed C1-C3, C2-C4
reaction energy -3.1 ± 0.6 kcal/mol   activation energy 96.7 ± 0.9 kcal/mol

* * *

FCO[CH:2]([CH3:1])[O:3]C=[NH:4]>>C(=[O:3])[NH2:4].FCO[CH:2]=[CH2:1]
broken C1-H5, C2-O3; formed N4-H5
reaction energy 10.8 ± 0.6 kcal/mol   activation energy 49.6 ± 0.6 kcal/mol

C[CH:1](OCF)[O:2]C=[NH:3]>>C[CH:1](OCF)[NH:3]C=[O:2]
broken C1-O2; formed C1-N3
reaction energy -13.7 ± 0.6 kcal/mol   activation energy 54.8 ± 0.6 kcal/mol

CC(OC=[NH:1])O[CH2:2][F:3]>>CC1OC=[N:1][CH2:2]O1.[FH:3]
broken N1-H4, C2-F3; formed N1-C2, F3-H4
reaction energy 1.2 ± 0.6 kcal/mol   activation energy 68.8 ± 0.6 kcal/mol

C[CH:1]([O:2][CH:3]=N)[O:4]CF>>C[CH:1]=[O:2].N=[CH:3][O:4]CF
broken C1-O4, O2-C3; formed C3-O4
reaction energy 14.8 ± 0.6 kcal/mol   activation energy 70.4 ± 0.6 kcal/mol

CC(OCF)[O:1][CH:2]=N>>CC(OCF)[OH:1].[NH+]#[C-:2]
broken O1-C2, C2-H3; formed O1-H3
reaction energy 26.2 ± 0.6 kcal/mol   activation energy 74.9 ± 0.6 kcal/mol

C[CH:1](OC=N)[O:2][CH2:3]F>>C[C:1](OC=N)=[O:2].F[CH3:3]
broken C1-H4, O2-C3; formed C3-H4
reaction energy 1.9 ± 0.6 kcal/mol   activation energy 116.6 ± 2.1 kcal/mol

* * *

NC[C:4]1=CC1=[O:5].[CH2:1]=[N:2][F:3]>>NC[C:4]1([F:3])C=C1[OH:5].[CH:1]#[N:2]
broken C1-H6, N2-F3; formed F3-C4, H6-O5
reaction energy -40.5 ± 0.6 kcal/mol   activation energy 25.6 ± 0.6 kcal/mol

F[N:2]=[CH2:1].N[CH2:3]C1=[CH:4]C1=O>>N/[CH:3]=C1\C(=O)[CH:4]1[CH2:1][NH:2]F
broken C3-H5; formed C1-C4, N2-H5
reaction energy -17.8 ± 0.6 kcal/mol   activation energy 34.0 ± 0.6 kcal/mol

F[N:2]=[CH2:1].O=C1C=C1C[NH2:3]>>O=C1C=C1C[NH:3][CH2:1][NH:2]F
broken N3-H4; formed C1-N3, N2-H4
reaction energy -9.7 ± 0.6 kcal/mol   activation energy 42.8 ± 0.7 kcal/mol

C=[N:1][F:2].NC[C:3]1=C[C:4]1=O>>C=[N:1][C:3](C=[C:4]=O)(CN)[F:2]
broken N1-F2, C3-C4; formed N1-C3, F2-C3
reaction energy -85.0 ± 0.6 kcal/mol   activation energy 56.3 ± 0.7 kcal/mol

* * *

O=[C:1]1[CH2:2]CC(F)B[O:3]1>>O=[C:1]=[CH:2]CC(F)B[OH:3]
broken C1-O3, C2-H4; formed O3-H4
reaction energy 22.4 ± 0.6 kcal/mol   activation energy 64.6 ± 0.6 kcal/mol

O=[C:1]1CCC(F)[BH:2][O:3]1>>O=[CH:1]CCC(F)[B:2]=[O:3]
broken C1-O3, B2-H4; formed C1-H4
reaction energy 7.5 ± 0.6 kcal/mol   activation energy 64.9 ± 0.6 kcal/mol

FC1BOC(=[O:1])[CH2:2]C1>>FC1BOC([OH:1])=[CH:2]C1
broken C2-H3; formed O1-H3
reaction energy 18.8 ± 0.6 kcal/mol   activation energy 74.9 ± 0.6 kcal/mol

F[CH:4]1BOC(=[O:1])[CH2:2][CH2:3]1>>F[C:4](BOC([OH:1])=[CH2:2])=[CH2:3]
broken C2-C3, C4-H5; formed O1-H5
reaction energy 33.5 ± 0.6 kcal/mol   activation energy 94.4 ± 0.6 kcal/mol

* * *

C/C(=C(\C)[CH2:2][OH:3])[SH:1]>>CC(C(C)=[CH2:2])=[S:1].[OH2:3]
broken S1-H4, C2-O3; formed O3-H4
reaction energy 4.3 ± 0.5 kcal/mol   activation energy 29.9 ± 0.5 kcal/mol

C/C([SH:1])=[C:2](\C)CO>>CC(=[S:1])[CH:2](C)CO
broken S1-H3; formed C2-H3
reaction energy -3.4 ± 0.5 kcal/mol   activation energy 56.8 ± 0.5 kcal/mol

C/C(=C(/CO)[CH3:2])[SH:1]>>CC(C(CO)=[CH2:2])=[S:1].[H:3][H:4]
broken S1-H3, C2-H4; formed H3-H4
reaction energy 29.7 ± 0.5 kcal/mol   activation energy 76.5 ± 0.5 kcal/mol

C/C(=C(/S)[CH3:1])[CH2:2][OH:3]>>CC(C(S)=[CH2:1])=[CH2:2].[OH2:3]
broken C1-H4, C2-O3; formed O3-H4
reaction energy 9.7 ± 0.5 kcal/mol   activation energy 79.3 ± 0.5 kcal/mol

* * *

C[S:1][N:2]1[C@H:3](N)[C@:4]1(C)[NH2:5]>>C[C:4](/[N:2]=[CH:3]\N)=[NH:5].C[SH:1]
broken S1-N2, C3-C4, N5-H6; formed S1-H6
reaction energy -20.5 ± 0.6 kcal/mol   activation energy 41.3 ± 0.6 kcal/mol

CS[N:1]1[C@H](N)[C@:2]1(C)[NH2:3]>>CS[NH:1]C(N)[C:2](C)=[NH:3]
broken N1-C2, N3-H4; formed N1-H4
reaction energy -15.1 ± 0.6 kcal/mol   activation energy 50.9 ± 0.6 kcal/mol